Isomers, calculated energies in kJ/mol (electronic energies, gas phase; best shapes found; ±2 kJ/mol)

C/C=C(\N)C(=S)CC  0
CCC(=N)C(=S)CC  9
C/C=C(N)/C(S)=C/C  26
C/C=C(\N)C1(S)CC1  63
C/C=C(/[S-])C(=[NH2+])CC  69
CCC(=[NH2+])C1([S-])CC1  105
CC[C@@]1(S)C(=N)[C@@H]1C  114
C/C=C1\NC1(S)CC  136